Calculated barriers (gas phase, no zero-point energy; machine-learned potential)

From NCC#CC1N=C1N
- N=C=NC=C=CCN: Ea = 48 ± 1 kcal/mol
- N=C(N)C=C=C=CN: Ea = 53 ± 1 kcal/mol
- N=C1NC1C#CCN: Ea = 79 ± 1 kcal/mol  ([1,3] hydrogen shift)

* * *

From [BH3-]OC1=[NH+]C(=O)C(CCl)=C1
- BOC1C=C(CCl)C(=O)N1: Ea = 18 ± 1 kcal/mol  ([1,3] hydrogen shift)
- BO/C(N)=C/C(=C=O)CCl: Ea = 62 ± 1 kcal/mol

* * *

From CC=C=C=COC
- C#C/C=C/C.C=O: Ea = 48 ± 1 kcal/mol  (loss of formaldehyde)

* * *

From CC#C/C=C(C)\N=C(/Br)CF
- CC1=C=CC(C)=NC1(Br)CF: Ea = 37 ± 1 kcal/mol  (ring closure (ring of 6))

* * *

From CC1=C(N)CC1(C)CS
- C=C(N)/C(C)=C(/C)CS: Ea = 37 ± 1 kcal/mol  (ring opening)
- C=S.CC1=C(N)CC1C: Ea = 76 ± 1 kcal/mol
- C[C@@H]1C(=N)C[C@@]1(C)CS: Ea = 83 ± 1 kcal/mol  ([1,3] hydrogen shift)
- CC(=C=N)C(C)(C)CS: Ea = 93 ± 1 kcal/mol

* * *

From C=C=C(CCC)SN
- C=C[C-](CCC)[S+]=N: Ea = 40 ± 1 kcal/mol  ([1,4] hydrogen shift)
- CC#CCCC.N=S: Ea = 43 ± 1 kcal/mol
- C#CC(=S)CCC.N: Ea = 54 ± 1 kcal/mol  (loss of ammonia)
- CCCC1=C(C)NS1: Ea = 72 ± 2 kcal/mol